Easiest reactions found, calculated (gas phase, electronic energies; products apart; machine-learned potential)

{"reactant": "COC(=O)C/C=C/O[N+](=O)[O-]", "reactions_kcal_mol": [{"product": "COC(=O)CC(C=O)ON=O", "barrier": 20.9, "reaction_energy": -36.1, "error": 2.1, "type": "[2,3] sigmatropic shift"}, {"product": "C#CCC(=O)OC.O=[N+]([O-])O", "barrier": 59.9, "reaction_energy": 28.5, "error": 0.8}]}

{"reactant": "C=C(C)C(C)O/N=C/N", "reactions_kcal_mol": [{"product": "C/C=C(\\C)CC(N)N=O", "barrier": 39.3, "reaction_energy": 11.3, "error": 0.6, "type": "[3,3] sigmatropic shift"}, {"product": "C=C(C)C(C)ONC=N", "barrier": 50.9, "reaction_energy": 7.4, "error": 0.6, "type": "[1,3] hydrogen shift"}, {"product": "CC1=C(C)ONC(N)C1", "barrier": 63.0, "reaction_energy": -7.4, "error": 0.7}, {"product": "C=CC(=C)C.NCN=O", "barrier": 64.8, "reaction_energy": 35.9, "error": 0.6}]}